Lowest calculated barriers found (gas phase, no zero-point energy; reactants and products apart; closed-shell steps only; machine-learned potential)

Reactant: C=C1CC2=C1P(Br)ON2
Product: C=C1CC(=N)/C1=[P+](\[O-])Br
Barrier: 11.3 ± 0.6 kcal/mol
Reaction energy: -28.6 ± 0.6 kcal/mol

Reactant: C=C1CC2=C1P(Br)ON2
Product: Br.C=C1CC2=NOP=C12
Barrier: 31.0 ± 0.7 kcal/mol
Reaction energy: 14.5 ± 0.7 kcal/mol

Reactant: C=C1CC2=C1P(Br)ON2
Product: C=C=C1C(=C)NOP1Br
Barrier: 39.0 ± 0.6 kcal/mol
Reaction energy: -2.8 ± 0.6 kcal/mol

Reactant: C=C1CC2=C1P(Br)ON2
Product: C=C1CC2[N-]O[P+](Br)=C12
Barrier: 58.1 ± 0.7 kcal/mol
Reaction energy: 39.9 ± 2.1 kcal/mol

Reactant: C=C1CC2=C1P(Br)ON2
Product: CC1=CC2=C1P(Br)ON2
Barrier: 80.8 ± 0.7 kcal/mol
Reaction energy: 24.9 ± 0.6 kcal/mol

---

Reactant: OC1=NCC(Cl)NO1
Product: C=NC(=O)O.N=CCl
Barrier: 29.3 ± 0.6 kcal/mol
Reaction energy: -15.8 ± 0.6 kcal/mol

Reactant: OC1=NCC(Cl)NO1
Product: Cl.OC1=NCC=NO1
Barrier: 32.4 ± 0.6 kcal/mol
Reaction energy: 9.0 ± 0.6 kcal/mol

Reactant: OC1=NCC(Cl)NO1
Product: O=C1NCC(Cl)NO1
Barrier: 35.3 ± 0.6 kcal/mol
Reaction energy: -12.1 ± 0.6 kcal/mol

Reactant: OC1=NCC(Cl)NO1
Product: Cl.OC1=NC=CNO1
Barrier: 42.9 ± 0.6 kcal/mol
Reaction energy: 20.3 ± 0.6 kcal/mol

Reactant: OC1=NCC(Cl)NO1
Product: O=C=NCC(Cl)NO
Barrier: 50.8 ± 0.6 kcal/mol
Reaction energy: -2.4 ± 0.6 kcal/mol

Reactant: OC1=NCC(Cl)NO1
Product: OC1=NCC(NCl)O1
Barrier: 52.1 ± 0.6 kcal/mol
Reaction energy: -10.9 ± 0.6 kcal/mol

---

Reactant: CCCC(C)(Br)N(C)O[SiH3]
Product: Br.C=C(CCC)N(C)O[SiH3]
Barrier: 22.9 ± 0.7 kcal/mol
Reaction energy: 19.2 ± 0.7 kcal/mol

Reactant: CCCC(C)(Br)N(C)O[SiH3]
Product: CCCC(C)(Br)N(C)[SiH2]O
Barrier: 51.0 ± 0.7 kcal/mol
Reaction energy: -70.6 ± 0.7 kcal/mol

Reactant: CCCC(C)(Br)N(C)O[SiH3]
Product: CCCC(C)(Br)[NH+](C)O[SiH2-]
Barrier: 51.8 ± 0.7 kcal/mol
Reaction energy: 46.1 ± 0.7 kcal/mol

Reactant: CCCC(C)(Br)N(C)O[SiH3]
Product: CN1CCCC1(C)Br.O[SiH3]
Barrier: 66.4 ± 2.1 kcal/mol
Reaction energy: -38.7 ± 0.7 kcal/mol

Reactant: CCCC(C)(Br)N(C)O[SiH3]
Product: CCCC(Br)(O[SiH3])N(C)C
Barrier: 80.1 ± 0.7 kcal/mol
Reaction energy: -27.7 ± 0.7 kcal/mol

---

Reactant: C=C1[SiH2]C1O.OC1(O)CO1
Product: C=C=C[SiH2]OCC(=O)O.O
Barrier: -3.6 ± 0.7 kcal/mol
Reaction energy: -87.0 ± 0.7 kcal/mol

Reactant: C=C1[SiH2]C1O.OC1(O)CO1
Product: O/C=C1\CCC(O)(O)O[SiH2]1
Barrier: 44.3 ± 0.7 kcal/mol
Reaction energy: -121.4 ± 0.7 kcal/mol

---

Reactant: N/C(=N\O)C(N)(O)O
Product: N/C(=[NH+]\O)C(N)([O-])O
Barrier: 26.6 ± 0.6 kcal/mol
Reaction energy: 25.4 ± 0.6 kcal/mol

Reactant: N/C(=N\O)C(N)(O)O
Product: N.N/C(=N\O)C(=O)O
Barrier: 36.3 ± 0.6 kcal/mol
Reaction energy: -0.4 ± 0.6 kcal/mol

Reactant: N/C(=N\O)C(N)(O)O
Product: NC(=O)/C(N)=N/O.O
Barrier: 39.6 ± 0.6 kcal/mol
Reaction energy: -7.1 ± 0.6 kcal/mol

Reactant: N/C(=N\O)C(N)(O)O
Product: N=C(O)/C(N)=N/O.O
Barrier: 49.8 ± 0.6 kcal/mol
Reaction energy: 8.4 ± 0.6 kcal/mol

---

Reactant: C/C=C1\S[C@H](C)C[C@@H]1C=O
Product: C=CCC(C=O)C(=S)CC
Barrier: 60.8 ± 0.7 kcal/mol
Reaction energy: 21.9 ± 0.7 kcal/mol

---

Reactant: C[C@@]1([C@@]2(C)NO2)OC(=O)S1
Product: CC(=S)C1(C)NO1.O=C=O
Barrier: 33.9 ± 0.7 kcal/mol
Reaction energy: -6.2 ± 0.7 kcal/mol

Reactant: C[C@@]1([C@@]2(C)NO2)OC(=O)S1
Product: CC(=O)C1(C)NO1.O=C=S
Barrier: 34.3 ± 0.7 kcal/mol
Reaction energy: -4.2 ± 0.7 kcal/mol

Reactant: C[C@@]1([C@@]2(C)NO2)OC(=O)S1
Product: C=C(NO)C1(C)OC(=O)S1
Barrier: 70.2 ± 0.7 kcal/mol
Reaction energy: -0.8 ± 0.7 kcal/mol

---

Reactant: CC(CBr)(ON)SCl
Product: CSC(Cl)(CBr)ON
Barrier: 50.3 ± 0.6 kcal/mol
Reaction energy: 1.2 ± 0.6 kcal/mol

Reactant: CC(CBr)(ON)SCl
Product: C/C(=C\Br)SCl.NO
Barrier: 66.0 ± 0.6 kcal/mol
Reaction energy: 18.8 ± 0.6 kcal/mol

Reactant: CC(CBr)(ON)SCl
Product: C=C(CBr)SCl.NO
Barrier: 66.0 ± 0.6 kcal/mol
Reaction energy: 20.7 ± 0.6 kcal/mol